Isomers, calculated energies in eV (electronic energies, gas phase; best shapes found; ±0.03 eV)

CC(O)NCNC=S < C[C@H]1NCN[C@H](S)O1 < CC(O)NC/N=C/S < C[C@H]1NC[NH2+][C@H]([S-])O1
0.00, 0.15, 0.57, 0.94

N=C1C[C@](F)(C=O)CO[C@@H]1O < NC1=C[C@](F)(C=O)CO[C@@H]1O < N/C(C=O)=C/C(F)(C=O)CO
0.00, 0.05, 0.45